[R]CC(=O)C=C with formic acid (addition): computed barriers for 5 substituents R (electronic energies, gas phase; relative to separate molecules; lowest routes found; machine-learned potential)

R = trimethylsilyl: C=CC(=O)C[Si](C)(C)C.O=CO → C=CC(O)(C[Si](C)(C)C)OC=O

R,barrier / kcal/mol,reaction energy / kcal/mol
H,10.1 ± 0.3,-7.0 ± 0.3
chloro,10.2 ± 0.6,-7.9 ± 0.6
trimethylsilyl,11.3 ± 0.8,-4.3 ± 0.8
fluoro,12.7 ± 0.6,-7.4 ± 0.6
methoxymethyl,13.0 ± 0.4,-5.3 ± 0.4